Loss of ethanol, calculated (gas phase, no zero-point energy; products apart; closed-shell steps only)

(barrier, reaction energy; kcal/mol)
- CCNC(OCC)SC → CC/N=C/SC.CCO: 51.1 ± 0.6, +10.0 ± 0.6
- CCNC(C)(F)OCC → CC/N=C(/C)F.CCO: 58.8 ± 0.6, +15.6 ± 0.6
- CCNC(C)(F)OCC → CC/N=C(\C)F.CCO: 59.2 ± 0.6, +18.1 ± 0.6
- CCO[C@@]1(N)C[C@@]1(F)NO → CCO.N=C1CC1(F)NO: 66.2 ± 0.7, +30.7 ± 0.7
- CC#CCOCC → C=C=C=C.CCO: 70.7 ± 0.3, +24.6 ± 0.4
- C[C@@H](O)[C@H](O)C=S → CCO.O=CC=S: 95.2 ± 0.5, +19.9 ± 0.5